Calculated barriers (gas phase, no zero-point energy; relative to separate molecules; from a machine-learned potential)

Start: SN1[C@H]2C[C@]21S
→ C=C/C(S)=N/S: activation energy 74 ± 2 kJ/mol
→ C=C/C(S)=N\S: activation energy 110 ± 9 kJ/mol
→ S[C]C/C=N\S: activation energy 127 ± 2 kJ/mol
→ S=C1CC1NS: activation energy 147 ± 2 kJ/mol
→ S=NC1(S)CC1: activation energy 173 ± 2 kJ/mol
→ [S-][N+]1=C(S)CC1: activation energy 193 ± 2 kJ/mol
→ S=CC/C=N/S: activation energy 208 ± 2 kJ/mol


Start: CS/C(S)=C/Cl.OC1=CB1
→ C=C(O)BC(Cl)C(=S)SC: activation energy 83 ± 3 kJ/mol


Start: C=C=NC(N)N.O=C1O/C1=C/S
→ CC#[N+]C(N)N.O=C1O/C1=C/[S-]: activation energy 47 ± 4 kJ/mol


Start: CSC(C)(N)OCN
→ C=N.CC(N)=O.CS: activation energy 133 ± 2 kJ/mol
→ CSC(C)=N.NCO: activation energy 206 ± 2 kJ/mol
→ CSC(C)=O.NCN: activation energy 216 ± 3 kJ/mol
→ C=N.CSC(C)(N)O: activation energy 218 ± 2 kJ/mol


Start: O=NC1CCC1=C=CS
→ SC1C#CCC/C=N/O1: activation energy 106 ± 3 kJ/mol
→ O=[NH+]C1CCC1=C=C[S-]: activation energy 113 ± 3 kJ/mol
→ [O-]/N=C/CCC#CC=[SH+]: activation energy 142 ± 9 kJ/mol
→ O=NC1CC/C1=C/C=S: activation energy 191 ± 3 kJ/mol


Start: CC(N)(N)C(C)(F)S
→ CC(=S)C(C)(N)N.F: activation energy 193 ± 2 kJ/mol
→ C=C(F)C(C)(N)N.S: activation energy 269 ± 2 kJ/mol
→ C=C(N)C(C)(F)S.N: activation energy 304 ± 2 kJ/mol
→ CC(C)(F)C(N)(N)S: activation energy 331 ± 3 kJ/mol


Start: C/C(O)=C/CF.C=CC(C)(S)Cl
→ CC(=O)[C@H](CF)[C@H](C)[C@@](C)(S)Cl: activation energy 123 ± 4 kJ/mol
→ C=C(O)[C@H](CF)[C@H](C)[C@](C)(S)Cl: activation energy 155 ± 4 kJ/mol


Start: CC1(Br)SC1=O.OC1CC2=C1N2
→ CC([S-])(Br)C(=O)[NH+]1C2=C1C(O)C2: activation energy 5 ± 4 kJ/mol